[1,5] shift of a group, calculated (gas phase, no zero-point energy; closed-shell steps only; machine-learned potential)

(barrier; kcal/mol)
- CC1=CC(S)C(F)=C1Cl → CC1=C(Cl)C(F)=CC1S: 34.4 ± 0.6
- C=CC(=C1CC1)C(C)O → C=C1CCC=C1C(C)O: 42.4 ± 0.4
- OC(=C=C=S)CCl → C=C(O)C#CSCl: 56.8 ± 0.6
- CC/N=C(/CC)C(N)=S → C=N/C(CC)=C(/N)SC: 80.4 ± 0.6
- COP(=O)([O-])OCc1ccc(Cl)cc1 → COP1(=O)O\C=C/C(Cl)=C\C=[C-]\CO1: 118.8 ± 1.0
- S=NS/N=C1\CN1 → N=C1CN([S-])[S+]=N1: 24.2 ± 2.1
- OCC[C@@]1(Cl)C=CC=N[C@@H]1Cl → OCC[C@]1(Cl)C=NC=C[C@H]1Cl: 33.9 ± 0.8
- COP(=O)([O-])OCc1ccc(F)cc1 → COP1(=O)O\C=C/C(F)=C\C=[C-]\CO1: 119.0 ± 1.0
- CC1=CC(S)C(F)=C1Cl → CC1=C(Cl)C(F)(S)C=C1: 33.3 ± 0.6
- C=CC1=C(CP)CC1 → C=C1CC/C1=C/CP: 43.1 ± 0.6
- COP(=O)([O-])OCS(C)(=O)=O → COP(=O)(OC)OCS(=O)[O-]: 76.7 ± 0.8
- CCC/C(C(=O)F)=C1\NC1C → CCCC1=C(F)OC(C)C1=N: 30.4 ± 0.8